Computed reactions, easiest found (electronic energies, gas phase; reactants and products apart; machine-learned potential)

Reactions of C=COC.N#CCCN
→ COC(C)N=C=CCN: energy change 25 ± 3 kJ/mol; activation energy 186 ± 3 kJ/mol
→ COC(C)NCCC#N: energy change -86 ± 3 kJ/mol; activation energy 241 ± 3 kJ/mol
→ C=COC.N=C=CCN: energy change 116 ± 3 kJ/mol; activation energy 320 ± 3 kJ/mol

Reactions of CS.O=C/C=C/CF
→ CSC(O)/C=C/CF: energy change -56 ± 2 kJ/mol; activation energy 138 ± 2 kJ/mol
→ CSC(C=O)CCF: energy change -100 ± 2 kJ/mol; activation energy 193 ± 2 kJ/mol
→ O/C=C\C(CF)CS: energy change -69 ± 2 kJ/mol; activation energy 195 ± 2 kJ/mol

Reactions of C=CC(=C)C.C[Si](C)(C)CN
→ C=C(C)CCNC[Si](C)(C)C: energy change -60 ± 3 kJ/mol; activation energy 206 ± 3 kJ/mol
→ CC(C)=CCC[Si](C)(C)CN: energy change -77 ± 3 kJ/mol; activation energy 228 ± 9 kJ/mol
→ C/C=C(/C)CC[Si](C)(C)CN: energy change -74 ± 3 kJ/mol; activation energy 240 ± 9 kJ/mol